Addition: 10 computed examples (gas phase, no zero-point energy; relative to separate molecules; closed-shell steps only; from a machine-learned potential, ±0.7 kcal/mol)

reaction energy, barrier in kcal/mol
- C=C/C=C/OC.O=CCCl → C=C=C[C@H](OC)[C@H](O)CCl: -3, 45
- Brc1ccco1.c1cc[nH]c1 → Br[C@]1([C@@H]2C=CN=C2)CC=CO1: +2, 56
- CS.c1coc(C2CCC2)c1 → CSC1CC=C(C2CCC2)O1: -8, 49
- Nc1ccco1.c1cc[nH]c1 → N=C1OC=C[C@H]1[C@H]1CC=CN1: +4, 42
- C1=CCC=C1.FC(F)c1ccco1 → FC(F)=C1OC=C[C@H]1[C@H]1C=CCC1: +4, 48
- Cc1ccc(C=O)cc1.c1ccoc1 → Cc1ccc(C(=O)C2C=CCO2)cc1: -5, 50
- C=C1CNP1.CNCC(C)=N → CC(=N)CN(C)CC1CNP1: -21, 46
- C1=CCC=C1.CC(C)C=O → CC(C)=COC1C=CCC1: -5, 36
- C#CCC=O.C=CC=C → C#CCC(=O)C/C=C\C: -28, 38
- Br.CSc1ccco1 → CSC1(Br)C=CCO1: -2, 13